Easiest reactions found, calculated (gas phase, electronic energies; products apart; closed-shell steps only; machine-learned potential)

Start: CCOC(C)C[SiH3]

| product | barrier (eV) | reaction energy (eV) | kind |
|---|---|---|---|
| C=CC.CCO[SiH3] | 1.60 ± 0.02 | -0.16 ± 0.02 | loss of propene |
| C/C=C/[SiH3].CCO | 2.76 ± 0.02 | 0.75 ± 0.02 | loss of ethanol |
| C=CC[SiH3].CCO | 3.05 ± 0.02 | 0.83 ± 0.02 | loss of ethanol |
| C=C.CC(O)C[SiH3] | 3.09 ± 0.02 | 0.83 ± 0.02 | loss of ethylene |
| C[C@@H]1C[SiH2][C@H](C)O1.[H][H] | 3.53 ± 0.02 | 0.66 ± 0.02 | loss of hydrogen |
| CCOCC(C)[SiH3] | 4.03 ± 0.02 | 0.16 ± 0.02 |  |

* * *

Start: C=NCCC(C)(CF)CF

| product | barrier (eV) | reaction energy (eV) | kind |
|---|---|---|---|
| C#N.CCC(C)(CF)CF | 3.40 ± 0.09 | -0.02 ± 0.03 | loss of hydrogen cyanide |
| [C-]#[N+]CCC(C)(CF)CF.[H][H] | 3.93 ± 0.03 | 1.30 ± 0.03 | loss of hydrogen |
| C=NC(C)C(C)(CF)CF | 4.64 ± 0.03 | -0.09 ± 0.03 |  |